Lowest calculated barriers found (gas phase, electronic energies; relative to separate molecules; products apart, ions in contact; closed-shell steps only; machine-learned potential)

# O=CN(CCCl)Cc1ccco1
→ C=C1OC=CC1O/C=N/CCCl: barrier 265 ± 4 kJ/mol   energy change 160 ± 4 kJ/mol  ([3,3] sigmatropic shift)
→ O=CN1C[C@@]2(C=CCO2)[C@H]1CCl: barrier 317 ± 4 kJ/mol   energy change 94 ± 4 kJ/mol
→ C=CCl.O/C=N\Cc1ccco1: barrier 326 ± 4 kJ/mol   energy change 153 ± 4 kJ/mol
→ C=C1CC=CO1.O=C=NCCCl: barrier 350 ± 9 kJ/mol   energy change 113 ± 4 kJ/mol

* * *

# CN(C)CN(C=O)CC1CCC1
→ C=C.C=CCN(C=O)CN(C)C: barrier 285 ± 9 kJ/mol   energy change 100 ± 4 kJ/mol  (retro-[2+2] cycloaddition)

* * *

# CB(C)C(=S)C#CC=N
→ CB(C)C(=S)/C=C1C=N\1: barrier 370 ± 3 kJ/mol   energy change 51 ± 3 kJ/mol

* * *

# C=CSNCCOCC
→ CC=S.CCOCC=N: barrier 166 ± 3 kJ/mol   energy change 28 ± 3 kJ/mol
→ C=C.C=CSNCCO: barrier 300 ± 3 kJ/mol   energy change 86 ± 3 kJ/mol  (loss of ethylene)
→ C#C.CCOCCNS: barrier 326 ± 3 kJ/mol   energy change 174 ± 3 kJ/mol  (loss of acetylene)
→ C=CSN=C.CCOC: barrier 361 ± 9 kJ/mol   energy change 86 ± 3 kJ/mol

* * *

# BrC1=CONC1.C=C(S)NCC
→ CCNC(=S)C[C@@H]1ONC[C@H]1Br: barrier 59 ± 4 kJ/mol   energy change -200 ± 4 kJ/mol  (addition)
→ BrC1=CONC1.CCNC(C)=S: barrier 162 ± 9 kJ/mol   energy change -77 ± 4 kJ/mol  (hydrogen shift, carried by another molecule)

* * *

# C[C@@H](O)N1C[C@]1(C)Cl
→ CC1(Cl)CN1.CC=O: barrier 199 ± 2 kJ/mol   energy change 59 ± 2 kJ/mol  (loss of acetaldehyde)
→ C/C(CCl)=N/C(C)O: barrier 218 ± 9 kJ/mol   energy change -55 ± 2 kJ/mol
→ C/C=N/C(C)(Cl)CO: barrier 237 ± 3 kJ/mol   energy change -71 ± 2 kJ/mol
→ CC1=C[NH+]1C(C)O.[Cl-]: barrier 272 ± 2 kJ/mol   energy change 148 ± 2 kJ/mol  (loss of chloride)
→ C=CN1CC1(C)Cl.O: barrier 281 ± 2 kJ/mol   energy change 75 ± 2 kJ/mol  (loss of water)
→ C=C(Cl)CNC(C)O: barrier 291 ± 2 kJ/mol   energy change -27 ± 2 kJ/mol

* * *

# OCC1(F)CCCC1
→ F.OCC1=CCCC1: barrier 218 ± 2 kJ/mol   energy change 67 ± 2 kJ/mol  (loss of hydrogen fluoride)
→ F.OC=C1CCCC1: barrier 247 ± 2 kJ/mol   energy change 59 ± 2 kJ/mol  (loss of hydrogen fluoride)
→ OC[C@@H]1CCC[C@@H]1F: barrier 288 ± 2 kJ/mol   energy change 14 ± 2 kJ/mol
→ CO.FC1=CCCC1: barrier 398 ± 9 kJ/mol   energy change 125 ± 2 kJ/mol  (loss of methanol)
→ F[C@]12CC[C@H](C1)C2.O: barrier 434 ± 2 kJ/mol   energy change 94 ± 2 kJ/mol  (loss of water)
→ OC1(F)CCCCC1: barrier 439 ± 2 kJ/mol   energy change -51 ± 2 kJ/mol

* * *

# CCC1=COCCN1
→ C=C.CCC(=N)C=O: barrier 229 ± 2 kJ/mol   energy change 81 ± 2 kJ/mol  (retro-[4+2] cycloaddition)
→ CCC1=C[OH+]CC[N-]1: barrier 301 ± 2 kJ/mol   energy change 270 ± 2 kJ/mol  (hydrogen shift)
→ CCC1=CO[CH-]C[NH2+]1: barrier 333 ± 2 kJ/mol   energy change 292 ± 2 kJ/mol  (hydrogen shift)
→ C=N/C(=C\OC)CC: barrier 448 ± 2 kJ/mol   energy change 90 ± 2 kJ/mol

* * *

# CN(C=O)CN
→ C/N=C/O.C=N: barrier 173 ± 2 kJ/mol   energy change 136 ± 2 kJ/mol
→ C/N=C\O.C=N: barrier 218 ± 2 kJ/mol   energy change 150 ± 2 kJ/mol
→ C/N=C/OCN: barrier 229 ± 2 kJ/mol   energy change 55 ± 2 kJ/mol  ([1,3] shift of a group)
→ C=NC.NC=O: barrier 276 ± 2 kJ/mol   energy change 80 ± 2 kJ/mol
→ CN1CNC1O: barrier 299 ± 2 kJ/mol   energy change 115 ± 2 kJ/mol
→ C=N.CNC=O: barrier 307 ± 2 kJ/mol   energy change 87 ± 2 kJ/mol
→ C/N=C\N.C=O: barrier 322 ± 2 kJ/mol   energy change 136 ± 2 kJ/mol  (loss of formaldehyde)
→ CNC/N=C\O: barrier 350 ± 2 kJ/mol   energy change 54 ± 2 kJ/mol
→ CNCN.[C-]#[O+]: barrier 356 ± 2 kJ/mol   energy change 73 ± 2 kJ/mol  (loss of carbon monoxide)
→ C=NCN.C=O: barrier 387 ± 2 kJ/mol   energy change 180 ± 2 kJ/mol  (loss of formaldehyde)
→ C.NCN=C=O: barrier 406 ± 2 kJ/mol   energy change 22 ± 2 kJ/mol  (loss of methane)

* * *

# O=CN(CC1CCC1)CC1CO1
→ O=CN(/C=C\CO)CC1CCC1: barrier 262 ± 4 kJ/mol   energy change -52 ± 4 kJ/mol
→ CC(=O)CN(C=O)CC1CCC1: barrier 282 ± 9 kJ/mol   energy change -115 ± 4 kJ/mol
→ C=C1CCC1.O/C=N/CC1CO1: barrier 287 ± 4 kJ/mol   energy change 139 ± 4 kJ/mol

* * *

# C=C=C1SC1=S.CCC(Cl)SN
→ C=C(NSC(Cl)CC)C(S)=C=S: barrier 111 ± 4 kJ/mol   energy change -164 ± 4 kJ/mol

* * *

# O=C=C=C=C1[C@H]2C[C@@H]12
→ C=CC=C=C=C=C=O: barrier 155 ± 1 kJ/mol   energy change -123 ± 1 kJ/mol